Calculated reaction energies (electronic energies, gas phase; reactants and products apart; from a machine-learned potential)

BO.C#CC=O

| product | reaction energy (kcal/mol) |
|---|---|
| C#CCOBO | -55.3 ± 0.4 |
| O=C/C=C/BO | -55.7 ± 0.4 |
| C=C(BO)C=O | -59.7 ± 0.4 |
| C=C=COBO | -56.5 ± 0.4 |
| BOC(O)C#C | -9.2 ± 0.4 |
| BOC=C=CO | -7.5 ± 0.4 |

---

CCC1(N)CC=N1

| product | reaction energy (kcal/mol) |
|---|---|
| C=C/N=C(/N)CC | -13.6 ± 0.5 |
| C=C/N=C(\N)CC | -13.6 ± 0.5 |
| C#N.C=C(N)CC | 1.1 ± 0.5 |
| C=C.NC1=NCC1 | 20.4 ± 0.5 |
| [C-]#[N+]C(C)(N)CC | -7.5 ± 0.5 |

---

C#CS.C=CO

| product | reaction energy (kcal/mol) |
|---|---|
| C=C=S.CC=O | -25.0 ± 0.4 |
| CC(O)C=C=S | -39.6 ± 0.4 |
| O=CC/C=C/S | -45.9 ± 0.4 |
| OCCC=C=S | -36.1 ± 0.4 |
| C=C(S)CC=O | -47.8 ± 0.4 |

---

NC(=O)CCC(=O)c1ccncc1

| product | reaction energy (kcal/mol) |
|---|---|
| N=C(O)CCC(=O)c1ccncc1 | 13.1 ± 0.9 |
| N=C1CCC(=O)[C@@H]2C=CN=C[C@H]2O1 | 44.7 ± 0.9 |
| CCC(=O)c1ccncc1.N=C=O | 17.3 ± 0.9 |
| NC(=O)CC=C=O.c1ccncc1 | 32.5 ± 0.9 |

---

C=CC(=S)NN.C=CSC(=S)Br

| product | reaction energy (kcal/mol) |
|---|---|
| NNC1=CCCC(SC(=S)Br)S1 | -28.2 ± 0.8 |
| C=C(C/C=C(\S)NN)SC(=S)Br | -8.8 ± 0.8 |
| C=C(SC(=S)Br)S/C(=C\C)NN | -7.9 ± 0.8 |

---

C#CC1CC1.Oc1ccccc1

| product | reaction energy (kcal/mol) |
|---|---|
| O=C1C=CC=CC1/C=C/C1CC1 | -16.3 ± 0.5 |
| O[C@]12C=C[C@H](C=C1)C(C1CC1)=C2 | -2.1 ± 0.5 |

---

C#COC(F)(F)F.COO

| product | reaction energy (kcal/mol) |
|---|---|
| C=C(OOC)OC(F)(F)F | -47.0 ± 0.7 |

---

C#CC(F)(F)F.C=[N+]=[N-]

| product | reaction energy (kcal/mol) |
|---|---|
| FC(F)(F)C1=CN=NC1 | -59.0 ± 0.6 |
| FC(F)(F)C1=CCN=N1 | -58.5 ± 0.6 |
| FC(F)(F)C1=CC1.N#N | -57.5 ± 0.6 |

---

CPC1(C#N)CN1

| product | reaction energy (kcal/mol) |
|---|---|
| C=[NH+][C-](C#N)PC | 7.0 ± 0.5 |
| C/P=C(\C#N)CN | -15.1 ± 0.5 |
| C/N=C(/C#N)PC | -8.1 ± 0.5 |
| CPC12CN1C2=N | 32.0 ± 0.5 |

---

NC1N=C1C(F)=S

| product | reaction energy (kcal/mol) |
|---|---|
| N=CC(=N)C(F)=S | -24.4 ± 0.5 |
| N=CN=C=C(F)S | 0.6 ± 0.5 |
| FC=S.N#CC=N | -11.2 ± 0.5 |
| NC1(C(F)=S)C=N1 | -3.0 ± 0.5 |

---

C#CC=C.C#[N+][O-]

| product | reaction energy (kcal/mol) |
|---|---|
| C#CC1CC=NO1 | -41.3 ± 0.5 |
| C=Cc1ccno1 | -81.7 ± 0.5 |
| C#CC1C=NOC1 | -40.9 ± 0.5 |
| C=Cc1cnoc1 | -78.9 ± 0.5 |
| C=CC#CON=C | -12.7 ± 0.5 |

---

C#CCOC.CBC

| product | reaction energy (kcal/mol) |
|---|---|
| COC/C=C/B(C)C | -50.8 ± 0.6 |
| C=C(COC)B(C)C | -49.7 ± 0.6 |
| CB/C(=C\C)COC | -40.6 ± 0.6 |
| COCC#CB(C)C.[H][H] | -10.6 ± 0.6 |
| C.CBC#CCOC | -15.0 ± 0.6 |
| CBC1(C)CCOC1 | -53.3 ± 0.6 |
| C.C#CC(BC)OC | -2.1 ± 0.6 |
| C[BH-](C)C1=C[O+](C)C1 | 31.2 ± 0.6 |
| CB/C=C(/C)COC | -42.5 ± 0.6 |
| C.C#CCOCBC | -2.2 ± 0.6 |
| COCC1CB(C)C1 | -42.8 ± 0.6 |
| BC.C#CC(C)OC | 8.7 ± 0.6 |